Calculated barriers (gas phase, no zero-point energy; closed-shell steps only; from a machine-learned potential, ±0.7 kcal/mol)

NC(=S)NOC(F)(F)F
1. N/C(S)=N\OC(F)(F)F; activation energy 32.5 kcal/mol  ([1,3] hydrogen shift)
2. N=C(S)NOC(F)(F)F; activation energy 41.7 kcal/mol  ([1,3] hydrogen shift)
3. [NH3+]/C([S-])=N/OC(F)(F)F; activation energy 48.1 kcal/mol  ([1,3] hydrogen shift)
4. N=C([S-])[NH2+]OC(F)(F)F; activation energy 54.9 kcal/mol  ([1,3] hydrogen shift)
5. F.NC1=NOC(F)(F)S1; activation energy 62.6 kcal/mol  (loss of hydrogen fluoride)

COC(=N)C1CCN=C1C
1. CC1=NCCC1C#N.CO; activation energy 67.0 kcal/mol  (loss of methanol)
2. C=C1NCCC1C(=N)OC; activation energy 74.9 kcal/mol  ([1,3] hydrogen shift)
3. C=O.CC1=NCCC1C=N; activation energy 91.4 kcal/mol  (loss of formaldehyde)
4. C=C=NCCCC(=N)OC; activation energy 95.0 kcal/mol
5. C=NC(C)C(=C)C(=N)OC; activation energy 100.1 kcal/mol
6. C=N/C(C)=C(\C)C(=N)OC; activation energy 101.1 kcal/mol